Calculated reactions, lowest barriers found (gas phase, no zero-point energy; products apart; from a machine-learned potential)

From C=C=C(C#CC)SN

| product | barrier (kcal/mol) | reaction energy (kcal/mol) | kind |
|---|---|---|---|
| C=C=C=C=CC.N=S | 51.2 ± 0.6 | 46.4 ± 2.1 |  |
| C=C=C1C(C)=C1SN | 57.2 ± 0.7 | 20.4 ± 0.6 |  |
| C=C=C=C(C=C)SN | 62.9 ± 0.6 | -6.0 ± 0.6 | [1,5] hydrogen shift |
| C#CC(=C=CC)SN | 63.2 ± 0.6 | 3.1 ± 0.6 | [1,5] hydrogen shift |
| C=CC1=C(SN)C1=C | 81.6 ± 0.6 | 4.6 ± 0.6 |  |
| C=CC1=C=C(C)NS1 | 87.9 ± 0.6 | -13.9 ± 0.6 |  |